Calculated reactions, lowest barriers found (electronic energies, gas phase; closed-shell steps only)

reaction, barrier, reaction energy (kcal/mol)
C=C(C)C(=O)CCC=O >> C=C(C)C1(O)CC=CO1  43 ± 1  8 ± 1
C=C(C)C(=O)CCC=O >> C=C(C)C1=CCC(O)O1  46 ± 1  3 ± 1
C=C(C)C(=O)CCC=O >> CC1(C)OC=CCC1=O  51 ± 1  -3 ± 1
C=C(C)C(=O)CCC=O >> CC1COC=CCC1=O  56 ± 1  4 ± 1
C=C(C)C(=O)CCC=O >> C=C1COCCCC1=O  61 ± 1  6 ± 1
C=C(C)C(=O)CCC=O >> CC1(C)C(=O)CCC1=O  67 ± 2  -20 ± 1
C=C(C)C(=O)CCC=O >> C=C1CC1(O)CCC=O  68 ± 2  37 ± 1
C=C(C)C(=O)CCC=O >> O=CCCC(O)=C1CC1  72 ± 2  31 ± 1
C=C(C)C(=O)CCC=O >> C=C(C)C(=O)C/C=C/O  72 ± 1  10 ± 1
CCc1cccc(CCl)c1 >> C=C1C=CC(Cl)C(CC)=C1  68 ± 2  25 ± 1
CCc1cccc(CCl)c1 >> C/C=C1/C=CCC(CCl)=C1  96 ± 1  25 ± 1
FCc1cccc(CCl)c1 >> F/C=C1\C=CCC(CCl)=C1  95 ± 1  24 ± 1
FCc1cccc(CCl)c1 >> FCC1=C/C(=C/Cl)C=CC1  96 ± 1  24 ± 1